Calculated reaction path (gas phase, no zero-point energy; ±3 kJ/mol)

CC(=O)/C=C(/C)CP(C)N → CC(O)=C=C(C)CP(C)N ([1,3] hydrogen shift)

24
reactant, positions in Å
C 2.54 0.18 -0.34
C 1.86 -0.94 -1.10
O 2.47 -1.97 -1.32
C 0.49 -0.80 -1.65
C -0.54 -0.03 -1.27
C -1.83 -0.10 -2.03
C -0.59 0.87 -0.07
P -1.55 0.07 1.32
C -0.26 -1.08 1.91
N -1.47 1.22 2.57
H 2.30 1.16 -0.75
H 3.62 0.01 -0.39
H 2.25 0.16 0.71
H 0.33 -1.48 -2.47
H -2.66 -0.37 -1.37
H -1.78 -0.82 -2.84
H -2.07 0.88 -2.45
H 0.38 1.17 0.30
H -1.16 1.78 -0.32
H 0.64 -0.54 2.24
H 0.01 -1.77 1.11
H -0.65 -1.65 2.75
H -2.26 1.84 2.64
H -0.60 1.70 2.74

24
transition state, 280 kJ/mol above the reactant
C 2.66 0.14 -0.34
C 1.74 -0.82 -1.02
O 2.13 -2.04 -1.20
C 0.48 -0.71 -1.64
C -0.59 0.05 -1.31
C -1.85 -0.02 -2.12
C -0.68 0.93 -0.09
P -1.63 0.09 1.29
C -0.32 -1.04 1.86
N -1.56 1.23 2.55
H 2.39 1.16 -0.59
H 3.69 -0.06 -0.62
H 2.56 -0.00 0.73
H 1.10 -2.09 -1.84
H -2.69 -0.35 -1.50
H -1.73 -0.71 -2.95
H -2.10 0.97 -2.50
H 0.30 1.21 0.29
H -1.24 1.83 -0.32
H 0.58 -0.49 2.16
H -0.06 -1.74 1.06
H -0.68 -1.60 2.71
H -2.35 1.84 2.62
H -0.69 1.73 2.70

24
product, 96 kJ/mol relative to the reactant
C 3.18 0.21 -1.57
C 2.01 -0.57 -1.08
O 2.37 -1.85 -0.72
C 0.78 -0.12 -1.01
C -0.44 0.37 -0.90
C -1.44 0.29 -2.02
C -0.92 1.01 0.37
P -2.06 -0.09 1.35
C -0.82 -1.31 1.90
N -2.26 0.77 2.80
H 2.89 1.22 -1.83
H 3.62 -0.28 -2.44
H 3.95 0.25 -0.79
H 1.58 -2.31 -0.42
H -2.35 -0.22 -1.69
H -1.03 -0.23 -2.88
H -1.74 1.29 -2.33
H -0.07 1.29 1.00
H -1.49 1.91 0.14
H 0.05 -0.84 2.36
H -0.49 -1.90 1.04
H -1.28 -1.99 2.62
H -3.11 1.31 2.86
H -1.48 1.28 3.18

Bond lengths, start to saddle to product (Å; atoms in order): C4–H14 1.08, 1.53, 2.41; O3–H14 2.48, 1.22, 0.96